Computed barriers for different R in [R]C(N)(O)CC(=C)C (loss of ammonia) (gas phase, no zero-point energy; products apart; lowest routes found; ±0.7 kcal/mol)

R = cyclopropyl: C=C(C)CC(N)(O)C1CC1 → C=C(C)CC(=O)C1CC1.N

barrier, reaction energy (kcal/mol)
- dimethylphosphino  37  +8
- chloromethyl  39  +11
- cyclopropyl  39  +4
- H  40  +11
- isopropyl  42  +7